Calculated relative energies of isomers, kJ/mol (electronic energies, gas phase; best shapes found)

isomer,energy
OCPc1ccc(Cl)cc1,0
ClC1=CC=C2PCOC2C1,84 ± 3
ClC1=CCC2(C=C1)OCP2,165 ± 3

isomer,energy
CN1CCC(=S)C1CO,0
C[NH+]1CC=C([S-])C1CO,72 ± 3
CN1CC[C@H]2SOC[C@@H]21,83 ± 3
C[NH+]1CCC2([S-])C(O)C12,178 ± 3

isomer,energy
N#CCCPc1ccco1,0
N#CCC/P=C1/CC=CO1,62 ± 3
N#C[C@H]1CP[C@@]12C=CCO2,73 ± 3
[C]1CCP(c2ccco2)N1,109 ± 3

isomer,energy
O=C(O)C/C=C/C=[OH+],0
O=C/C=C/CC(O)=[OH+],43 ± 1
[O+]#CC/C=C/C(O)O,109 ± 1

isomer,energy
CC1CCP(CC(=O)O)O1,0
CC(=O)CCPCC(=O)O,69 ± 3
C/C(O)=C/CPCC(=O)O,100 ± 3
CC(=O)CCP1CC(O)O1,120 ± 3
CC(=O)CC[PH2]1CC(=O)O1,137 ± 3
CC(=O)CCPC=C(O)O,156 ± 3
CC1(O)CCPC=C(O)O1,163 ± 3
CC(=O)CCP1CC1(O)O,178 ± 3
CC(=O)CCP(C)O[C]O,232 ± 3

isomer,energy
O=C1CPC2=NCOC12,0
C=NC1PC=C(O)C1=O,2 ± 3
C=NC1PCC(=O)C1=O,14 ± 3
C=N/C=P/CC(=O)C=O,84 ± 3
C=NC(P=C)C(=O)C=O,115 ± 3
C=[NH+]C1PC=C([O-])C1=O,166 ± 3

isomer,energy
OC1C=CC=[O+]1,0
[O+]#CC/C=C/O,31 ± 1
O=C/C=C/C=[OH+],66 ± 1
OC=C=CC=[OH+],123 ± 1
O=CC1C=C[OH+]1,185 ± 1

isomer,energy
CC(=O)OPCC(F)(F)F,0
CC(=O)OPC(F)(F)CF,92 ± 3
CC1(O)OP1CC(F)(F)F,109 ± 3
C=C(O)OPCC(F)(F)F,117 ± 3

isomer,energy
CCPC(=O)OC,0
CCP1OC1OC,95 ± 2
CC/P=C(/O)OC,96 ± 2
COC1(O)CCP1,101 ± 2

isomer,energy
N=C1C(=O)NC1=S,0
N=C1SC(=O)C1=N,7 ± 2
N=C1SC12NC2=O,186 ± 2
N=C([S-])C(=N)C#[O+],228 ± 2